Addition, calculated barrier and reaction energy (electronic energies, gas phase; relative to separate molecules; closed-shell steps only; machine-learned potential)

barrier, reaction energy in kcal/mol
N=C=NCOC(F)(F)F.P | FC(F)(F)OC/N=C/NP | 55.3 ± 0.7 | -27.4 ± 0.7
C/C=N/CON.CC(C)ON | CC(NCON)NOC(C)C | 46.0 ± 0.8 | -20.5 ± 0.8
CCN=C=N.c1c[nH]cn1 | C/C=N\C(=N)C1NC=CN1 | 50.9 ± 0.7 | 9.5 ± 0.7
N=C=NCO.P | OC/N=C/NP | 57.0 ± 2.0 | -24.6 ± 0.4
C=[N+](C)[O-].COCCN=C=N | COCC(CN(C)O)N=C=N | 44.6 ± 0.9 | -22.3 ± 0.8
C=C(C)C1=CC(=O)NC1=O.F | C/C(CF)=C1/CC(=O)NC1=O | 54.1 ± 0.8 | -9.1 ± 0.8
N#CCN=C=N.O=CO | N#CCN=C=NC(O)O | 29.3 ± 0.6 | 0.9 ± 0.6
C1=C2CCP2C1.CCOC(=S)S | CCOC(=S)S[C@@H]1CP2CC[C@@H]12 | 11.6 ± 0.8 | -50.4 ± 0.8
N=C=NCC1CC1.NO | N=C(NO)NCC1CC1 | 28.4 ± 0.6 | -25.5 ± 0.6
B.N=C=NCc1ccc(Cl)cc1 | BC1C=C(Cl)CC=C1CN=C=N | 38.0 ± 0.9 | -3.0 ± 0.9
CC(=O)O.CC(C)CN=C=N | CC(C)/C=N/C(=N)C(C)(O)O | 54.3 ± 0.8 | 0.2 ± 0.8
O=C1C=C(F)C(=O)N1.S | O=C1NC(=O)[C@@H](S)[C@@H]1F | 59.5 ± 0.6 | -18.5 ± 0.6
C=CO.CC(C)CN=C=N | C=CO/C(N)=N\CC(C)C | 30.1 ± 0.7 | -17.6 ± 0.7
C=CO.N#CCCN=C=N | N=C=NCC/C=N/CC=O | 46.4 ± 0.7 | -6.5 ± 0.7
N=C=NCO.c1ccoc1 | OCN=C=NC1C=COC1 | 52.7 ± 0.7 | 1.8 ± 0.7
CS(=O)(=O)CN=C=N.S | CS(=O)(=O)CNC(=N)S | 32.8 ± 0.6 | -19.0 ± 0.6
CN=C=N.Oc1ccccc1 | C=NC(=N)C1(O)C=CC=CC1 | 57.0 ± 0.8 | 14.4 ± 0.8
N=C=NCC1CO1.O=CO | N=C(NCC1CO1)OC=O | 12.9 ± 0.7 | -16.7 ± 0.7
C#N.CC#CCN=C=N | C=C=C(C=N)CN=C=N | 33.3 ± 0.7 | -7.8 ± 0.6
N=C=NCC(F)(F)F.P | N=C(P)NCC(F)(F)F | 56.0 ± 0.6 | -22.8 ± 0.6
O=C1C=C(c2cccs2)C(=O)N1.S | O=C1C=C(c2cccs2)C(O)(S)N1 | 36.4 ± 0.9 | 3.7 ± 0.9
C1=CCC=C1.O=C1C=C(Cl)C(=O)N1 | O=C1C=C(Cl)C(O)(C2C=CC=C2)N1 | 32.5 ± 0.9 | -7.3 ± 0.9
O.O=C1C=C([SiH3])C(=O)N1 | O=C1NC(O)(O)C=C1[SiH3] | 43.1 ± 0.6 | 3.0 ± 0.6
C=COC.CCN=C=N | CCN=C=NCCOC | 64.9 ± 0.6 | -14.2 ± 0.6
Br.O=C1C=C([SiH3])C(=O)N1 | O=C1CC([SiH3])(Br)C(=O)N1 | 39.0 ± 0.7 | -16.1 ± 0.6